Isomers, calculated energies in kJ/mol (gas phase, electronic energies; best shapes found; machine-learned potential, ±3 kJ/mol)

isomer,energy
O=CSC1(F)NCCCS1,0
O[C@@H]1S[C@@]2(F)SCCCN12,15
O=CS/C(F)=N/CCCS,39
C=CCNC(F)(S)SC=O,82

isomer,energy
Nc1nc(O)ncc1CF,0
Nc1nc(=O)[nH]cc1CF,4
N=c1[nH]c(=O)[nH]cc1CF,12
Nc1[nH]c(=O)ncc1CF,34
N=C1N=C([O-])[NH+]=CC1CF,183

isomer,energy
CC1=C(SN)C1OC=O,0
CC1(OC=O)C=C1SN,3
CC1=CC1(OC=O)SN,12

isomer,energy
CC(=O)C1=NNCN1,0
C=[NH+]/C(N=N)=C(/C)[O-],112
CC(=O)C1=N[NH2+]C[N-]1,115
CC(=O)C1[N-]NC=[NH+]1,118
C/C([O-])=C1\NNC=[NH+]1,161